Computed reactions and their energies (gas phase, no zero-point energy; reactants and products apart; ±0.7 kcal/mol)

{"reactant": "CPOC(=O)Cl.S/C(Cl)=C1\\CO1", "reactions_kcal_mol": [{"product": "CPO[C@@](O)(Cl)[C@]1(C(=S)Cl)CO1", "reaction_energy": -19.3, "type": "addition"}, {"product": "CPO[C@@](O)(Cl)[C@@]1(C(=S)Cl)CO1", "reaction_energy": -16.6, "type": "addition"}, {"product": "CPO[C@@H](Cl)O[C@@]1(C(=S)Cl)CO1", "reaction_energy": -8.4, "type": "addition"}]}


{"reactant": "CON(NN)C(=O)N1C=N1", "reactions_kcal_mol": [{"product": "CON(NN)C(=O)N=C=N", "reaction_energy": -57.8}, {"product": "CO/N=C(/O)N1C=N1.N=N", "reaction_energy": 10.2}, {"product": "CON(NN)/C(O)=N/C#N", "reaction_energy": -58.0}]}


{"reactant": "BC/C=C\\F.FC1([SiH3])CC1", "reactions_kcal_mol": [{"product": "F/C=C\\CBCCC(F)[SiH3]", "reaction_energy": -39.6}, {"product": "BC(F)([SiH3])CCC/C=C\\F", "reaction_energy": -33.5}, {"product": "BCC=C.F[SiH2]C1(F)CC1", "reaction_energy": -51.6}, {"product": "BCC(CF)[SiH2]C1(F)CC1", "reaction_energy": -31.6, "type": "addition"}]}